Isomers by computed energy, kcal/mol (gas phase, no zero-point energy; best shapes found; from a machine-learned potential, ±0.8 kcal/mol)

C[C@H]1C(C)(C)[C@H]2CC[C@]1(N)C2 < C[C@H]1C(=N)CC[C@@H](C)C1(C)C < CC1=C(N)CCC(C)C1(C)C < C/C=C\C/C(N)=C(/C)C(C)C
0, 1, 2, 25

---

C=NC(C)(Br)CC < C=NC(C)(C)CBr < C[C@H]1N(C)[C@]1(C)Br
0, 4, 17